Easiest reactions found, calculated (gas phase, no zero-point energy; products apart; closed-shell steps only; machine-learned potential)

Reactions of N#CB(O)O
→ C#N.O=BO: barrier 74.1 ± 0.4 kcal/mol; energy change 35.2 ± 0.3 kcal/mol
→ OB1N=C1O: barrier 131.6 ± 0.4 kcal/mol; energy change 59.4 ± 0.4 kcal/mol
→ N#COBO: barrier 148.3 ± 0.7 kcal/mol; energy change 34.6 ± 0.3 kcal/mol

---

Reactions of O=C1CCSN1
→ OC1=NSCC1: barrier 47.0 ± 0.4 kcal/mol; energy change 4.3 ± 0.4 kcal/mol
→ [O-]C1=CC[SH+]N1: barrier 65.5 ± 0.4 kcal/mol; energy change 60.8 ± 0.5 kcal/mol
→ OC1=CCSN1: barrier 73.0 ± 0.4 kcal/mol; energy change 21.9 ± 0.4 kcal/mol
→ NC(=O)CC=S: barrier 80.0 ± 0.5 kcal/mol; energy change 0.9 ± 0.4 kcal/mol
→ NSCC=C=O: barrier 80.4 ± 0.4 kcal/mol; energy change 28.2 ± 0.4 kcal/mol
→ [O-]/C=N/[S+]1CC1: barrier 89.0 ± 2.0 kcal/mol; energy change 51.2 ± 0.4 kcal/mol

---

Reactions of CC=C1C[C@H](C)[C@@H](C)C1
→ C=C(CC)C/C(C)=C/C: barrier 82.6 ± 2.0 kcal/mol; energy change 17.4 ± 0.4 kcal/mol